Isomers by computed energy, eV (gas phase, no zero-point energy; best shapes found; machine-learned potential, ±0.02 eV)

isomer,energy
N#CCS(=O)(=O)O,0.00
N=C=CS(=O)(=O)O,0.95
[NH+]#CCS(=O)(=O)[O-],1.45
N#CC=S(=O)(O)O,1.73